[R]C(O)(C#N)CCCl: computed barriers against R (gas phase, no zero-point energy; products apart; closed-shell steps only; lowest routes found; machine-learned potential, ±3 kJ/mol)

R = difluoromethyl: N#CC(O)(CCCl)C(F)F → CCCl.N#CC(=O)C(F)F

| R | barrier relative to R = H (kJ/mol) | reaction energy (kJ/mol) |
|---|---|---|
| carbamoyl | -18 | 82 |
| methoxymethyl | -17 | 80 |
| H | 0 | 90 |
| difluoromethyl | 3 | 96 |
| acetyl | 26 | 93 |
(R = H: 414 kJ/mol)